Computed barriers for different R in [R]C(C)=N with dimethylamine (gas phase, electronic energies; reactants and products apart; closed-shell steps only; lowest routes found; from a machine-learned potential, ±0.6 kcal/mol)

R = trifluoromethoxy: CC(=N)OC(F)(F)F.CNC → C.CN(C)C(=N)OC(F)(F)F

barrier, reaction energy (kcal/mol)
- dimethylphosphino  69.2  -9.2
- ethyl  69.5  -8.5
- H  72.7  -11.8
- dimethylamino  74.8  -5.4
- difluoromethyl  76.6  -7.3
- trifluoromethoxy  79.2  -7.0
- tert-butyl  82.4  -4.3